Isomers, calculated energies in kcal/mol (gas phase, no zero-point energy; best shapes found; machine-learned potential, ±0.6 kcal/mol)

CC(CF)CN(S)C#N < CC1(CF)CN(S)[C]N1 < CC(CF)CN([S-])C#[NH+]
0.0, 13.9, 21.6

C/C(C[NH3+])=N/O < C/C(C[NH3+])=[NH+]/[O-] < C=C(C[NH3+])NO
0.0, 4.5, 11.0

CCC(C)C#CC(=S)Br < C[C@H]1C(=C=C(S)Br)[C@H]1C < CCC1CC1=C=C(S)Br < C[C@H]1[C@@H](C)[C@@H]1C1=C(Br)S1 < C[C@H]1C(C2=C(Br)S2)[C@@H]1C < CC[C@H]1C[C@@H]1C1=C(Br)S1
0.0, 21.4, 22.5, 26.3, 26.4, 27.1

C[C@H]1C[C@@]1(C)C(=N)F < C[C@H]1C[C@]12C[C@]2(N)F < CC(F)CC1=C(N)C1
0.0, 26.6, 34.1

CC(=O)C(C)OP < CC(=O)C(C)(O)P < C=C(O)C(C)OP < C/C(O)=C(/C)OP
0.0, 2.8, 11.1, 11.2

C/C=C(C=O)\N=C\F < C=CC1=N[C@H](F)[C@H]1O < CCC1=NC1(F)C=O ≈ C/C=C1\N=C(F)C1O < CC=C=N/C(F)=C/O < CC=C=N/C(F)=C\O < CCC1=NC(F)=C1O
0.0, 19.6, 20.8, 20.8, 24.3, 24.4, 55.8

C=C(O)C(C)(Cl)OC(C)=O < C[C@H]1OCC(=O)[C@](C)(Cl)O1 < C=COC(C)(Cl)C(=O)CO
0.0, 1.7, 22.7

CC(=O)C(O)C(=O)Cl < C[C@]1(O)O[C@@H]1C(=O)Cl < C[C@]1(O)O[C@@]2(Cl)O[C@H]21
0.0, 19.3, 47.4

C[C@H]1CS[C@@](C)(N=O)S1 < CC1(N=O)SCCCS1 < C/C(=N/O)SCCC=S < CC12SCC(CS1)[NH+]2[O-] < CC1([S-])SCCC[N+]1=O
0.0, 1.5, 4.8, 5.2, 18.1

C=C1C[C@H](C)C[C@@]1(N)O < C=C(C)C(N)(O)/C=C/C < C/C=C/C1(O)NC1(C)C
0.0, 16.6, 25.0